Loss of hydrogen sulfide: 12 computed examples (electronic energies, gas phase; closed-shell steps only; from a machine-learned potential, ±2 kJ/mol)

barrier in kJ/mol
C/C(O)=C(/N)PS | C=C(O)C(N)=P.S | 256
N[C@@H](S)[C@H](Br)[C@@H]1CN1 | N=C[C@H](Br)[C@@H]1CN1.S | 181
C=C(S)SCC(C)(C)CS | C#CSCC(C)(C)CS.S | 320
COCNOC(N)S | COCNOC=N.S | 166
COC(C)PCS | C=PC(C)OC.S | 251
CN[C@@H](CN)[C@H](C)S | C/C=C(\CN)NC.S | 310
SC/C(Br)=C1/CCN1 | C=C(Br)C1=NCC1.S | 146
CN[C@@H](CN)[C@H](C)S | C=CC(CN)NC.S | 300
CC1=CCCCC1(S)Cl | CC1=C(Cl)CCC=C1.S | 213
C#CN(CC)C(C)(S)S | C#CN(CC)C(C)=S.S | 140
CC1=NN(CP)C(S)N1 | Cc1ncn(CP)n1.S | 70
CCC(S)CC(C)(C)O | CC/C=C/C(C)(C)O.S | 289